Partners for C#C/C=C\C=C: lowest calculated barriers found (gas phase, no zero-point energy; relative to separate molecules; machine-learned potential, ±0.02 eV)

| partner | products | barrier (eV) | reaction energy (eV) |
|---|---|---|---|
| hydrogen chloride | C=C=CC(Cl)C=C | 1.53 | -0.49 |
| methanethiol | C#CC(/C=C\C)SC | 1.58 | -0.67 |
| cyclopentadiene | C#C/C=C\[C@@H]1C[C@@H]2C=C[C@H]1C2 | 0.80 | -1.06 |
| N,N-dimethylvinylamine | C=C[C@@H]1C=C=CC[C@H]1N(C)C | 1.19 | -0.18 |
| pyrrole | C#C[C@@H]1C=CC[C@H]2C=CN[C@@H]12 | 1.58 | -0.56 |
| hydrogen bromide | C=C=CC(Br)C=C | 1.25 | -0.62 |